[1,2] hydrogen shift, calculated (gas phase, electronic energies; closed-shell steps only; from a machine-learned potential)

barrier, reaction energy in kcal/mol
- O=CC[S-] → [O-]/C=C/S: 42.5 ± 0.3, 12.3 ± 0.3
- [S-]Cc1ccccc1 → S[CH-]c1ccccc1: 49.4 ± 0.6, 21.7 ± 0.6
- [S-]Cc1cccs1 → S[CH-]c1cccs1: 50.2 ± 0.5, 22.5 ± 0.5
- OB(O)C[S-] → O[B-](O)=CS: 52.2 ± 0.4, 25.0 ± 0.3
- C[C@@H](NO)[C@@H](N)CBr → C[C@@H]([NH2+][O-])[C@@H](N)CBr: 53.7 ± 0.6, 15.8 ± 0.6
- CS(=O)(=O)C[S-] → CS(=O)([O-])=CS: 53.9 ± 0.5, 23.5 ± 0.4
- [SiH3]C[S-] → [SiH3][CH-]S: 54.8 ± 0.2, 28.0 ± 0.2
- C[Si](C)(C)C[S-] → C[Si](C)(C)[CH-]S: 55.3 ± 0.4, 28.8 ± 0.4
- [S-]CCc1ccccc1 → S[CH-]Cc1ccccc1: 63.5 ± 0.6, 38.8 ± 0.6
- CC(C)(C)C[S-] → CC(C)(C)[CH-]S: 64.7 ± 0.4, 41.2 ± 0.4